Calculated reactions, lowest barriers found (gas phase, no zero-point energy; reactants and products apart; closed-shell steps only)

reaction, barrier, reaction energy (kcal/mol)
ClCC1CN1PCl >> ClCCC/N=P/Cl  58 ± 2  -14 ± 1
ClCC1CN1PCl >> CC(CCl)/N=P/Cl  59 ± 2  -17 ± 1
ClCC1CN1PCl >> C/C(CCl)=N/PCl  60 ± 2  -15 ± 1
ClCC1CN1PCl >> P=NC(CCl)CCl  61 ± 2  12 ± 1
ClCC1CN1PCl >> ClPN1CC(Cl)C1  62 ± 1  -5 ± 1
ClCC1CN1PCl >> Cl/C=C/CNPCl  65 ± 1  -11 ± 1
ClCC1CN1PCl >> ClCCC/N=P\Cl  68 ± 2  -22 ± 1
ClCC1CN1PCl >> C=C1CN1PCl.Cl  76 ± 1  27 ± 1
O=C(Br)[C@@]12CC[C@@H]1OO2 >> O=CCCC(=O)C(=O)Br  22 ± 2  -89 ± 1
O=C(Br)[C@@]12CC[C@@H]1OO2 >> O=C(Br)C1(OO)C=CC1  65 ± 1  -6 ± 1
CO/C([O-])=C\OC(F)(F)F >> COC(=O)C([O-])C(F)(F)F  44 ± 1  -6 ± 1
C=C(C)N(C)/C(CCS)=N/N >> C=C1CC(CCS)(NN)N1C  59 ± 1  10 ± 1
C=C(C)N(C)/C(CCS)=N/N >> CC1CSCC/C(=N\N)N1C  72 ± 2  -12 ± 1
C=C(C)N(C)/C(CCS)=N/N >> C=C(C)N(C)/C(CCS)=[NH+]/[NH-]  72 ± 1  23 ± 1
CC(=O)SN.O=CC1=CCO1 >> C[C@@](O)(SN)[C@]1(C=O)C=CO1  44 ± 1  -7 ± 1
CC(=O)SN.O=CC1=CCO1 >> C=C(O[C@@H]1CO[C@H]1C=O)SN  47 ± 1  5 ± 1
CN=C=C(C)O.OC1SC=C1S >> C/N=C\[C@@](C)(O)[C@H]1S[C@@H](O)C1=S  12 ± 1  -39 ± 1
CC1=C(NC(O)CO)C1(C)C >> CC(=C=N)C(C)C.O=CCO  43 ± 1  -7 ± 1
CC1=C(NC(O)CO)C1(C)C >> C[C@@H]1C(C)(C)[C@]12N[C@H](O)CO2  51 ± 1  -25 ± 1
CC1=C(NC(O)CO)C1(C)C >> CC1=C(/N=C/CO)C1(C)C.O  58 ± 1  14 ± 1
CC1=C(NC(O)CO)C1(C)C >> CC(C)=C(C)/C=N\C(O)CO  74 ± 1  -28 ± 1
O=C(OC1=CC1)C(=S)Cl >> O=C1OC2(C=C2)C1(S)Cl  27 ± 1  -14 ± 1
O=C(OC1=CC1)C(=S)Cl >> O=C1C=C1.O=C1SC1Cl  53 ± 1  12 ± 1
O=C(OC1=CC1)C(=S)Cl >> C=C=COC(=O)C(=S)Cl  71 ± 1  -22 ± 1